Lowest calculated barriers found (gas phase, electronic energies; products apart; closed-shell steps only; from a machine-learned potential)

reaction, barrier, reaction energy (kJ/mol)
N[C@@H](CBr)[C@@H](CO)N=O -> N=CCBr.OC/C=N/O | 124 ± 3 | 22 ± 3
N[C@@H](CBr)[C@@H](CO)N=O -> N/C=C/Br.OC/C=N/O | 176 ± 3 | 35 ± 3
N[C@@H](CBr)[C@@H](CO)N=O -> C[C@](N)(Br)[C@@H](CO)N=O | 211 ± 3 | -30 ± 3
N[C@@H](CBr)[C@@H](CO)N=O -> C=C(N=O)C(N)CBr.O | 226 ± 3 | 34 ± 3
N[C@@H](CBr)[C@@H](CO)N=O -> Br.C=C(N)C(CO)N=O | 241 ± 3 | 61 ± 3
CC(C)C1=CC/C(=C/N)O1 -> CC(C)C1=C[C@@H]2[C@H](N)[C@@H]2O1 | 311 ± 9 | 59 ± 3
CC(C)C1=CC/C(=C/N)O1 -> CC(C)C1=CCC(C=N)O1 | 353 ± 3 | 2 ± 3
CC(C)C1=CC/C(=C/N)O1 -> CC(C)C(=O)CC=C=CN | 357 ± 3 | 70 ± 3
CC(C)C1=CC/C(=C/N)O1 -> CC(C)C1=[O+][C-](C=N)CC1 | 358 ± 3 | 173 ± 9
C=C(C)C1=CCC1O -> C=C/C(=C/O)C(=C)C | 125 ± 1 | -23 ± 1
C=C(C)C1=CCC1O -> CC(C)=C=CCC=O | 195 ± 1 | -3 ± 1
C=C(C)C1=CCC1O -> C=C(C)[C@@]12CC[C@@H]1O2 | 309 ± 2 | 50 ± 1
C=C(C)C1=CCC1O -> C=C(C)/C(C=O)=C/C | 320 ± 1 | -59 ± 1
C=C(C)C1=CCC1O -> CC(C)=C1C=CC1O | 342 ± 2 | 10 ± 1
C=C(C)C1=CCC1O -> C=C(C)C1=CC=C1.O | 346 ± 2 | 195 ± 1
CCC(O)(C#CN)NCO -> C=O.CCC(N)(O)C#CN | 179 ± 3 | 67 ± 3
CCC(O)(C#CN)NCO -> CCC(O)(C#C[NH-])[NH2+]CO | 194 ± 3 | 95 ± 3
CCC(O)(C#CN)NCO -> CC/C(C#CN)=N/CO.O | 214 ± 3 | 22 ± 3
CCC(O)(C#CN)NCO -> CCC1(O)NCO/C1=C/N | 216 ± 3 | -120 ± 3
CCC(O)(C#CN)NCO -> C#CN.CCC(=O)NCO | 225 ± 3 | -25 ± 3
CCC(O)(C#CN)NCO -> C=NC(O)(C#CN)CC.O | 235 ± 3 | 50 ± 3
CCC(O)(C#CN)NCO -> CCC1(O)C=C(N)OCN1 | 312 ± 3 | -169 ± 3
O=C1CB2CN(O)C21 -> C=[B-]1CC(=O)C=[N+]1O | 43 ± 3 | -215 ± 2
O=C1CB2CN(O)C21 -> O.O=C1C[B-]23C=[N+]2C13 | 210 ± 3 | -122 ± 2
CO[C@@](C)(O)[C@@](C)(F)NO -> CC(=O)C(C)(F)NO.CO | 197 ± 3 | 57 ± 3
CO[C@@](C)(O)[C@@](C)(F)NO -> CC(F)NO.COC(C)=O | 346 ± 3 | -2 ± 3
CO[C@@](C)(O)[C@@](C)(F)NO -> C.COC(=O)C(C)(F)NO | 354 ± 3 | 4 ± 3
CO[C@@](C)(O)[C@@](C)(F)NO -> CN[C@@](O)(F)[C@](C)(O)OC | 369 ± 3 | -140 ± 3